Computed reactions and their energies (electronic energies, gas phase; relative to the pair in contact; products in contact)

product, reaction energy (kJ/mol)

C=[NH2+].ClCc1ccco1
NCC1C=CC(CCl)=[O+]1	-28 ± 3
C=N.ClCC1=[O+]CC=C1	52 ± 3
C=N.ClCC1C=CC=[O+]1	63 ± 3

---

O=CCF.[C-]#N
N#CC([O-])CF	-16 ± 2
C#N.[O-]/C=C\F	2 ± 2
C#N.[O-]/C=C/F	10 ± 2
N#CCC([O-])F	-98 ± 2

---

C=O.[OH-]
O.[CH-]=O	22 ± 1

---

CP(C)c1ccco1.[Br-]
C/P=c1/[cH-]cco1.CBr	216 ± 3
CP(C)Br.[c-]1ccco1	245 ± 3

---

CC(C)C=O.[CH2-]C#N
CC#N.CC(C)=C[O-]	-48 ± 2
C=C=N.CC(C)=C[O-]	74 ± 2
CC#N.[CH2-]C(C)C=O	138 ± 2

---

C[O-].O=Cc1ccc(F)cc1
COC([O-])c1ccc(F)cc1	-49 ± 3
CO.O=Cc1[c-]cc(F)cc1	11 ± 3
CO.[O-]/C=C1/C=C=C(F)C=C1	4 ± 3
CO.O=[C-]c1ccc(F)cc1	37 ± 3

---

O=Cc1ccc(Cl)cc1.[O-]O
O=Cc1[c-]cc(Cl)cc1.OO	19 ± 4
OO.[O-]/C=C1\C=C=C(Cl)C=C1	31 ± 3

---

COC(=O)c1ccco1.[CH2-]C#N
CC#N.COC(=O)c1cc[c-]o1	23 ± 4
CC#N.COC(=O)c1[c-]cco1	34 ± 4
COC(=O)C1=CC(CC#N)[CH-]O1	96 ± 4
C#C[N-]C1CC=C(C(=O)OC)O1	120 ± 4

---

O=CC1CO1.[N-]=[N+]=[N-]
[N-]=[N+]=NC(C=O)C[O-]	15 ± 2
C1O[C@@H]1[C@@H]1N=N[N-]O1	102 ± 3
O=C/C=C/[O-].[N-]=[N+]=N	-118 ± 2
C=C([O-])C=O.[N-]=[N+]=N	-51 ± 2
C=CC([O-])ON=[N+]=[N-]	169 ± 2

---

ClCc1ccco1.O=[N+]=O
C=C1C=CC=[O+]1.O=[N+]([O-])Cl	-28 ± 3

---

[NH4+].c1ccoc1
C1=CC[O+]=C1.N	62 ± 2

---

Clc1ccco1.[OH-]
Clc1cc[c-]o1.O	-19 ± 2
Clc1[c-]cco1.O	-9 ± 2
Clc1c[c-]co1.O	-2 ± 2
[O-]/C(Cl)=C\C=C\O	-158 ± 2